Isomers, calculated energies in kcal/mol (gas phase, no zero-point energy; best shapes found)

isomer,energy
CC(C)(C)C(F)=S,0.0
CC(C)CC(F)=S,1.3 ± 0.5
CC1(C)CC1(F)S,17.3 ± 0.5

---

isomer,energy
F/C=N/SCl,0.0
F/C(Cl)=N/S,1.8 ± 2.0
FS/N=C/Cl,9.0 ± 2.0
F/C(Cl)=[NH+]/[S-],18.3 ± 2.0
F/C(Cl)=[NH+]\[S-],19.0 ± 2.0
FC(Cl)N=S,23.8 ± 2.0
FC1SN1Cl,37.1 ± 2.0
FN1SC1Cl,56.3 ± 2.0

---

isomer,energy
O=C(Cl)C(=O)CS,0.0
O=C1OCC1(S)Cl,8.5 ± 0.5
O=C(Cl)C(=S)CO,9.1 ± 0.5
O=C(Cl)C1(S)CO1,22.9 ± 0.5
O[C@]1(Cl)S[C@@]12CO2,45.6 ± 0.5
O=C(Cl)C(=[SH+])C[O-],61.5 ± 2.1

---

isomer,energy
CC1=C([S-])C(=[NH2+])/C1=N/CN,0.0
C=CC(=S)C(N)=C=NCN,9.0 ± 0.7
C=C=C1SC1(N)/C=N/CN,22.5 ± 0.7
C=C1C([S-])=C([NH3+])/C1=N/CN,28.0 ± 0.7
C=C=C(S)C(N)=C=NCN,33.7 ± 0.7

---

isomer,energy
CC(C)=C1CCCCO1,0.0
C=CCCC(=O)C(C)C,0.2 ± 0.4
CC(C)=CCCCC=O,2.6 ± 0.4

---

isomer,energy
C/C=N/N(C)C(C)=O,0.0
C/C=N/N=C(\C)OC,15.6 ± 0.6
C=CN/N=C(\C)OC,27.3 ± 0.6

---

isomer,energy
CN[C@H]1CO[C@H](O)O[SiH2]C1,0.0
CN[C@@H](COC=O)[C@H](O)[SiH3],39.4 ± 0.7
CN[C@@H](CO)[C@@H]([SiH3])OC=O,40.2 ± 0.7
CN/C(=C\[SiH3])COC(O)O,42.0 ± 0.7
CN[C@H]1CO[C@H](O)O[C@@H]1[SiH3],43.4 ± 0.7
C[NH2+][C@H]1[CH-]O[C@H](O)O[C@@H]1[SiH3],113.2 ± 0.7

---

isomer,energy
CN=C=C=C(C)CN,0.0
CN=C=C1CC1CN,8.5 ± 0.6
CNC1NCC2=C1C2,33.0 ± 0.6
CN[C][C@H]1C[C@@]12CN2,41.2 ± 0.6
CN[C]C1=C(CN)C1,43.3 ± 0.6

---

isomer,energy
C[C@H]1CC=C(Cl)[C@@H](F)N1,0.0
C[C@H]1C[C@@H](F)C(Cl)=CN1,0.0
C[C@H]1CC([C@@H](F)Cl)=CN1,3.5 ± 0.6
C=CC[C@@H](F)[C@H](Cl)C=N,18.2 ± 0.6
C=CCC(F)/C(Cl)=C\N,19.7 ± 0.6

---

isomer,energy
C=CC(=O)C(=O)O,0.0
O=C(O)C1=CCO1,26.9 ± 0.3
OC(O)=C1C=CO1,53.8 ± 0.3